Hydrogen shift, calculated (gas phase, no zero-point energy; closed-shell steps only; machine-learned potential, ±0.6 kcal/mol)

barrier, reaction energy in kcal/mol
CC1=CCN(C)C(=O)C1 → CC1=CC[NH+](C)C([O-])=C1: 73.3, 32.1
O/C=C1/C=CC=[S+]1 → O=Cc1ccc[sH+]1: 42.4, 31.6
Nc1ccc(CC(O)=[OH+])cc1 → [NH2+]=C1C=CC(CC(=O)O)=CC1: 28.9, -4.1
C[BH-]1C[NH+]=C(C)O1 → CB1CNC(C)O1: 41.0, -12.2
CN1C=C(F)CN1 → C[N+]1=CC(F)C[N-]1: 48.0, -1.3
CC(=S)N1PCOC1=O → CC(=S)N1[P-]C[OH+]C1=O: 74.4, 70.6